Computed reactions and their energies (gas phase, no zero-point energy; relative to separate molecules; products apart, ions in contact; closed-shell steps only; from a machine-learned potential)

Reactant: C=C(F)C(C)(C)C(C)Br
Product: Br.C=CC(C)(C)C(=C)F
Reaction energy: 97 ± 3 kJ/mol

Reactant: C=C(F)C(C)(C)C(C)Br
Product: C=CBr.CC(C)=C(C)F
Reaction energy: 109 ± 3 kJ/mol

Reactant: C=C(F)C(C)(C)C(C)Br
Product: C=C(F)C(C)C(C)(C)Br
Reaction energy: -2 ± 3 kJ/mol

Reactant: C=C(F)C(C)(C)C(C)Br
Product: C#CC(C)(C)C(C)Br.F
Reaction energy: 113 ± 3 kJ/mol

Reactant: C=C(F)C(C)(C)C(C)Br
Product: CC1(C)[C@H](Br)C[C@]1(C)F
Reaction energy: -9 ± 3 kJ/mol

Reactant: COCCO.N=C=C(O)SF
Product: CC(=N)C(=O)SF.OCCO
Reaction energy: -173 ± 3 kJ/mol

Reactant: C[C@H]1C[C@H](CO)O1
Product: C=CCO.CC=O
Reaction energy: 47 ± 1 kJ/mol

Reactant: C[C@H]1C[C@H](CO)O1
Product: C=CCC(O)CO
Reaction energy: -23 ± 1 kJ/mol

Reactant: C[C@H]1C[C@H](CO)O1
Product: C=CC.O=CCO
Reaction energy: 42 ± 1 kJ/mol

Reactant: C[C@H]1C[C@H](CO)O1
Product: CC(O)C/C=C/O
Reaction energy: -35 ± 1 kJ/mol

Reactant: C[C@H]1C[C@H](CO)O1
Product: C=C1CC(C)O1.O
Reaction energy: 39 ± 1 kJ/mol

Reactant: C[C@H]1C[C@H](CO)O1
Product: C=O.CC1CCO1
Reaction energy: 104 ± 1 kJ/mol

Reactant: CC(/C=C/N)(CO)OC=O
Product: C/C(=C/C=[NH2+])CO.O=C[O-]
Reaction energy: 73 ± 3 kJ/mol

Reactant: CC(/C=C/N)(CO)OC=O
Product: C[C@]1(/C=C/N)CO[C@@H](O)O1
Reaction energy: 13 ± 3 kJ/mol

Reactant: C[C@H]1O[C@H](N)N(O)O1
Product: C[C@H](O)O[C@H](N)N=O
Reaction energy: -38 ± 2 kJ/mol

Reactant: C[C@H]1O[C@H](N)N(O)O1
Product: CC(O)O/C(N)=N/O
Reaction energy: -165 ± 2 kJ/mol

Reactant: C[C@H]1O[C@H](N)N(O)O1
Product: CC1ON=C(N)O1.O
Reaction energy: -128 ± 2 kJ/mol

Reactant: C1=NC=NNC1.C=C(Cl)C(C)=O
Product: CC(=O)[C@]1(Cl)C[C@H]2CNN1C=N2
Reaction energy: -52 ± 4 kJ/mol

Reactant: C1=NC=NNC1.C=C(Cl)C(C)=O
Product: C=C(Cl)C(=C)OC1CNN=CN1
Reaction energy: -31 ± 4 kJ/mol

Reactant: C1=NC=NNC1.C=C(Cl)C(C)=O
Product: CC(=O)[C@]1(Cl)CN2C=N[C@H]1CN2
Reaction energy: -65 ± 4 kJ/mol

Reactant: C1=NC=NNC1.C=C(Cl)C(C)=O
Product: C=C(Cl)[C@]1(C)ON2C=N[C@@H]1CN2
Reaction energy: 91 ± 4 kJ/mol

Reactant: C1=NC=NNC1.C=C(Cl)C(C)=O
Product: CC(=O)[C@](C)(Cl)[C@@H]1N=CCN=N1
Reaction energy: -89 ± 4 kJ/mol

Reactant: C1=NC=NNC1.C=C(Cl)C(C)=O
Product: C1=NCCN=N1.C=C(O)C(=C)Cl
Reaction energy: 83 ± 4 kJ/mol

Reactant: C=C(Cl)SS[SiH](C)C
Product: C[SiH](C)CC(Cl)=S=S
Reaction energy: 67 ± 2 kJ/mol

Reactant: C=C(Cl)SS[SiH](C)C
Product: CC(=S)Cl.C[Si](C)=S
Reaction energy: 48 ± 2 kJ/mol

Reactant: C=C(Cl)SS[SiH](C)C
Product: C=C(Cl)S[Si](C)(C)S
Reaction energy: -90 ± 2 kJ/mol

Reactant: C=C(Cl)SS[SiH](C)C
Product: C[SiH](C)SCC(=S)Cl
Reaction energy: 5 ± 2 kJ/mol

Reactant: C=C(Cl)SS[SiH](C)C
Product: C#CSS[SiH](C)C.Cl
Reaction energy: 138 ± 2 kJ/mol

Reactant: C=C(Cl)SS[SiH](C)C
Product: C=C(Cl)S[SiH](C)SC
Reaction energy: -26 ± 2 kJ/mol

Reactant: CC(C)C1CC=CN1
Product: CC(C)C1C=C[CH-][NH2+]1
Reaction energy: 212 ± 2 kJ/mol

Reactant: CC(C)C1CC=CN1
Product: C1=CN=CC1.CCC
Reaction energy: 70 ± 2 kJ/mol

Reactant: C[C@H](O)[C@@]1(P)CN1C
Product: CNCC(=P)C(C)O
Reaction energy: -38 ± 2 kJ/mol

Reactant: C[C@H](O)[C@@]1(P)CN1C
Product: [CH2-]/[N+](C)=C(\P)C(C)O
Reaction energy: 80 ± 2 kJ/mol

Reactant: C[C@H](O)[C@@]1(P)CN1C
Product: C=C(C(C)O)N(C)P
Reaction energy: -52 ± 2 kJ/mol

Reactant: C[C@H](O)[C@@]1(P)CN1C
Product: CC=O.CN1CC1P
Reaction energy: 79 ± 2 kJ/mol

Reactant: C=C[C@H](C(=O)[C@@H](C)F)[C@H](C)O
Product: C=C/C=C(\O)C(C)F.CC=O
Reaction energy: 82 ± 3 kJ/mol

Reactant: O=C(Br)[C@H]1C[C@H]1Cl
Product: Br.O=C=C1CC1Cl
Reaction energy: 162 ± 2 kJ/mol

Reactant: O=C(Br)[C@H]1C[C@H]1Cl
Product: O=C1C[C@@H](Cl)[C@H]1Br
Reaction energy: 12 ± 2 kJ/mol

Reactant: O=C(Br)[C@H]1C[C@H]1Cl
Product: O/C(Br)=C1/CC1Cl
Reaction energy: 123 ± 2 kJ/mol

Reactant: O=C(Br)[C@H]1C[C@H]1Cl
Product: Cl.O=C(Br)C1C=C1
Reaction energy: 157 ± 2 kJ/mol

Reactant: O=C(Br)[C@H]1C[C@H]1Cl
Product: Cl[C@@H]1C[C@@H]1Br.[C-]#[O+]
Reaction energy: 58 ± 2 kJ/mol

Reactant: CSC(C)/C(Br)=C(\C)CO
Product: C/C=C(\Br)C(C)CO.C=S
Reaction energy: 112 ± 3 kJ/mol

Reactant: CSC(C)/C(Br)=C(\C)CO
Product: C/C=C(/Br)C(C)SC.C=O
Reaction energy: 84 ± 3 kJ/mol